Calculated reaction energies (gas phase, electronic energies; reactants and products apart; closed-shell steps only; from a machine-learned potential)

CC1([OH:1])BNO1.NOc1n[c:2](=[O:3])oo1 → C[C@@]1([O:1][C@@:2]2([OH:3])N=C(ON)OO2)BNO1 (addition): broken O1–H4; formed O1–C2, H4–O3; reaction energy +3.3 ± 1.0 kcal/mol

CC1(O)ON[BH:1]1.NO[c:2]1nc(=[O:3])oo1 → C[C@]1(O)ON[B:1]1[O:3]C1=N[C@H:2](ON)OO1 (addition): broken B1–H4; formed B1–O3, H4–C2; reaction energy -29.5 ± 1.0 kcal/mol

---

F[B-:2](F)([OH+:1]CBr)[F:3] → F[B:2](F)[O:1]CBr.[FH:3] (loss of hydrogen fluoride): broken O1–H4, B2–F3; formed H4–F3; reaction energy +12.2 ± 0.5 kcal/mol

F[B-:3](F)([OH+:2][CH2:1]Br)[F:4] → Br[CH2:1][F:4].F[B:3](F)[OH:2] (fragmentation): broken C1–O2, B3–F4; formed C1–F4; reaction energy +21.8 ± 0.5 kcal/mol

---

O=C1C(=[NH:1])CC[SiH2:2]1 → [O-]C1=[SiH:2]CCC1=[NH2+:1] ([1,4] hydrogen shift): broken Si2–H3; formed N1–H3; reaction energy +20.2 ± 0.7 kcal/mol

N=C1CC[SiH2:1]C1=[O:2] → N=C1CC[SiH:1]=C1[OH:2] ([1,3] hydrogen shift): broken Si1–H3; formed O2–H3; reaction energy +14.7 ± 0.5 kcal/mol

O=C1[SiH2]C[CH2:3][C:2]1=[NH:1] → O=C([SiH2]C[CH3:3])[C:2]#[N:1] (rearrangement): broken N1–H4, C2–C3; formed C3–H4; reaction energy +3.3 ± 0.5 kcal/mol

---

C/[N:2]=C/C(=C\[CH3:1])C(N)O → C[NH:2]/C=C(\C=[CH2:1])C(N)O ([1,5] hydrogen shift): broken C1–H3; formed N2–H3; reaction energy +8.4 ± 0.6 kcal/mol

C/C=C(\C=N\C)[CH:1]([NH2:2])[OH:3] → C/C=C(\C=N\C)[CH:1]=[O:3].[NH3:2] (loss of ammonia): broken C1–N2, O3–H4; formed N2–H4; reaction energy +12.4 ± 0.6 kcal/mol

C/C=C(\C=N\C)[CH:1]([NH2:2])[OH:3] → C/C=C(\C=N\C)[CH:1]=[NH:2].[OH2:3] (loss of water): broken C1–O3, N2–H4; formed O3–H4; reaction energy +13.7 ± 0.6 kcal/mol

---

Cl[CH2:1][S:2][CH2:3]Cl → Cl[CH3:1].Cl[CH:3]=[S:2] (loss of chloromethane): broken C1–S2, C3–H4; formed C1–H4; reaction energy +19.8 ± 0.3 kcal/mol

Cl[CH2:1][S:2][CH2:3][Cl:4] → Cl[CH2:1][Cl:4].[S:2]=[CH2:3] (fragmentation): broken C1–S2, C3–Cl4; formed C1–Cl4; reaction energy +28.0 ± 0.3 kcal/mol

Cl[CH2:1]S[CH2:2]Cl → Cl/[CH:1]=[S+]/[CH-:2]Cl.[H:3][H:4] (loss of hydrogen): broken C1–H3, C2–H4; formed H3–H4; reaction energy +74.0 ± 0.4 kcal/mol

---

CC1(/[CH:2]=C/N=[CH2:1])CP1 → C[C@]1([C@H:2]2C=N[CH2:1]2)CP1 (ring closure (ring of 4)): formed C1–C2; reaction energy +6.7 ± 0.6 kcal/mol

C[C:2]1(/C=C/N=[CH2:1])C[PH:3]1 → C[C:2]1=CC=N[CH2:1][PH:3]C1 ([1,5] shift of a group): broken C2–P3; formed C1–P3; reaction energy -18.2 ± 0.6 kcal/mol

CC1(/[CH:2]=C/N=[CH2:1])C[PH:3]1 → C[C@]12C[P:3]1[C@H:2]2/C=N/[CH3:1] (rearrangement): broken P3–H4; formed C1–H4, C2–P3; reaction energy -3.1 ± 0.6 kcal/mol

C=N/[CH:1]=[CH:2]/C1(C)C[PH:3]1 → C=N[CH2:1][C@H:2]1[C@@]2(C)C[P:3]21 (rearrangement): broken P3–H4; formed C1–H4, C2–P3; reaction energy +2.3 ± 0.6 kcal/mol

---

C#CC(=C=[NH:1])/C=[CH:2]/S → C#C/C(C#[N:1])=C/[CH2:2]S ([1,5] hydrogen shift): broken N1–H3; formed C2–H3; reaction energy -22.1 ± 0.6 kcal/mol

C#CC(=C=[NH:1])/C=[CH:2]/S → C#CC1=C[CH:2](S)[NH:1][C]1 (ring closure (ring of 5)): formed N1–C2; reaction energy +11.9 ± 0.6 kcal/mol

N=C=C([C:2]#[CH:1])/[CH:3]=C/[SH:4] → N=C=C1[C:2](=[CH2:1])[CH:3]1C=[S:4] (rearrangement): broken S4–H5; formed C1–H5, C2–C3; reaction energy +11.8 ± 0.6 kcal/mol

S/C=C/C(=C=[NH:2])C#[CH:1] → S/C=C/C(=C=[CH2:1])C#[N:2] ([1,5] hydrogen shift): broken N2–H3; formed C1–H3; reaction energy -25.7 ± 0.6 kcal/mol

N=C=[C:2](C#[CH:1])/[CH:3]=[CH:4]/S → N=C=[C:2]=C=[CH2:1].S[C:4]#[CH:3] (fragmentation): broken C2–C3, C4–H5; formed C1–H5; reaction energy +47.3 ± 0.6 kcal/mol

---

C/C=[C:1]1/[CH2:2][CH2:3][CH:4]1NC → CC=[C:1]=[CH:4]NC.[CH2:2]=[CH2:3] (retro-[2+2] cycloaddition): broken C1–C2, C3–C4; reaction energy +32.2 ± 0.6 kcal/mol

C/C=C1/C[CH2:1][CH:2]1[NH:3]C → C/C=C1/C[CH:1]=[CH:2]1.C[NH2:3] (loss of methylamine): broken C1–H4, C2–N3; formed N3–H4; reaction energy +22.0 ± 0.6 kcal/mol

C/C=C1/C[CH2:1][CH:2]1[NH:3]C → C/C=C(C[CH3:1])\[CH:2]=[N:3]\C (rearrangement): broken C1–C2, N3–H4; formed C1–H4; reaction energy -14.8 ± 0.6 kcal/mol